[R]C#N with pyrrole (addition): calculated barriers against R (gas phase, no zero-point energy; relative to separate molecules; lowest routes found; from a machine-learned potential, ±0.6 kcal/mol)

R = allyl: C=CCC#N.c1cc[nH]c1 → C=CCC(=N)C1C=CN=C1

barrier, reaction energy (kcal/mol)
R = amino, 44.2, -0.6
R = dimethylphosphino, 46.4, 15.8
R = 2-furyl, 47.5, 4.9
R = methyl, 48.6, 12.1
R = aminomethyl, 49.1, 8.8
R = allyl, 49.3, 12.3
R = H, 49.8, 8.9